Calculated reaction energies (electronic energies, gas phase; products apart; closed-shell steps only)

From CC#CC(=O)NCC
* CC#C/C(O)=N\CC, ΔE = 11.9 ± 0.6 kcal/mol  ([1,3] hydrogen shift)
* C=C.CC#CC(=N)O, ΔE = 33.4 ± 0.6 kcal/mol  (loss of ethylene)
* CCNC(C)=C=C=O, ΔE = 4.0 ± 0.6 kcal/mol  ([1,3] shift of a group)
* C#CC.CCN=C=O, ΔE = 17.9 ± 0.6 kcal/mol
* C/C=C1\O\C1=N/CC, ΔE = 33.9 ± 0.6 kcal/mol


From C=NC#CC1CSCC1=O
* C=NC#CC1=C([O-])C[SH+]C1, ΔE = 48.6 ± 0.7 kcal/mol  (hydrogen shift)
* C=[N+]=C=CC1CSC=C1[O-], ΔE = 32.2 ± 2.1 kcal/mol  ([1,4] hydrogen shift)
* C=[N+]=C=CC1=C([O-])CSC1, ΔE = 4.1 ± 0.7 kcal/mol  ([1,2] hydrogen shift)
* C=Nc1cc2c(o1)CSC2, ΔE = -31.8 ± 0.7 kcal/mol
* C=NC1=C=C2CSCC2O1, ΔE = 26.4 ± 0.7 kcal/mol
* C=NC#CC1=C(O)CSC1, ΔE = 0.4 ± 0.7 kcal/mol  ([1,3] hydrogen shift)


From OC[C@](O)(F)[C@]1(CF)[C@@H]2CN21
* F.O=C(CO)[C@]1(CF)[C@@H]2CN21, ΔE = 13.3 ± 0.8 kcal/mol  (loss of hydrogen fluoride)


From O=C1CNNC(=O)C=N1
* O=C1CNN=C(O)C=N1, ΔE = 8.3 ± 0.6 kcal/mol  ([1,3] hydrogen shift)
* C=NNC(=O)CN=C=O, ΔE = -6.0 ± 0.6 kcal/mol
* O=C1CN=[NH+]C([O-])=CN1, ΔE = 20.8 ± 2.1 kcal/mol  (hydrogen shift)
* [O-]C1=CN=C(O)CN=[NH+]1, ΔE = 25.4 ± 0.6 kcal/mol  ([1,4] hydrogen shift)
* C=N.N=C1C=NC(=O)O1, ΔE = 2.1 ± 0.6 kcal/mol
* C=C(O)/N=C\C(=O)N=N, ΔE = 39.1 ± 0.6 kcal/mol
* O=C1CN2NC2(O)C=N1, ΔE = 21.9 ± 0.6 kcal/mol
* N=CC(=O)/N=C\C(=N)O, ΔE = -2.9 ± 0.6 kcal/mol
* [O-]C1=NNCC(O)=[N+]=C1, ΔE = 31.3 ± 0.6 kcal/mol  ([1,5] hydrogen shift)
* CN1NC(=O)C1N=C=O, ΔE = 7.8 ± 0.6 kcal/mol


From CSC(C)(NN)ON
* CS/C(C)=N/N.NO, ΔE = 6.8 ± 0.6 kcal/mol


From N[C@H]1SC(=O)[C@]1(F)Br
* N/C=C(\F)Br.O=C=S, ΔE = -0.3 ± 0.6 kcal/mol  (retro-[2+2] cycloaddition)


From CC(O)(Cl)C1=NCC1
* CC(=O)C1=NCC1.Cl, ΔE = 9.9 ± 0.6 kcal/mol  (loss of hydrogen chloride)
* C=C(O)C1=NCC1.Cl, ΔE = 15.6 ± 0.6 kcal/mol  (loss of hydrogen chloride)
* C=NC(=C)C(C)(O)Cl, ΔE = -1.3 ± 0.6 kcal/mol  (ring opening)
* CC(=O)Cl.[C-]#[N+]CC, ΔE = 3.2 ± 0.6 kcal/mol
* C.O=C(Cl)C1=NCC1, ΔE = 11.8 ± 0.6 kcal/mol  (loss of methane)


From C#CCC1C[NH+]1[C-](Cl)Cl
* C#CCC[N+](=C)[C-](Cl)Cl, ΔE = -21.1 ± 0.6 kcal/mol


From C=C[C@](C)(NCl)[C@@H](O)SC
* C=CC(C)(C=O)NCl.CS, ΔE = 16.4 ± 0.7 kcal/mol  (loss of methanethiol)
* C=C[C@](C)(Cl)N[C@@H](O)SC, ΔE = -25.5 ± 0.7 kcal/mol
* CS[C@H](O)[C@]1(C)[C@H](C)N1Cl, ΔE = 5.8 ± 0.7 kcal/mol
* CS[C@@H]1OCC[C@]1(C)NCl, ΔE = -9.1 ± 0.7 kcal/mol
* C[C@]1(NCl)CCCS[C@@H]1O, ΔE = -23.9 ± 0.7 kcal/mol


From CC=C=C1CC1(C)C
* C=C(C)CC#CCC, ΔE = -14.9 ± 0.3 kcal/mol
* C=C(C)CC=C=CC, ΔE = -13.6 ± 0.3 kcal/mol
* C=CC#CC(C)(C)C, ΔE = -16.3 ± 0.3 kcal/mol
* CC1C#CCC1(C)C, ΔE = 32.0 ± 0.4 kcal/mol  ([1,3] shift of a group)


From C[C@H]1CC(CCS)C[C@@H]1C
* C=CC1C[C@H](C)[C@@H](C)C1.S, ΔE = 20.7 ± 0.7 kcal/mol  (loss of hydrogen sulfide)


From CCC(=O)C(=O)C(C)C=O
* CCC1(O)OC=C(C)C1=O, ΔE = -4.9 ± 0.4 kcal/mol
* C/C=C1\O[C@H](O)[C@@H](C)C1=O, ΔE = -1.9 ± 0.4 kcal/mol
* C/C=C1/O[C@H](O)[C@H](C)C1=O, ΔE = -0.4 ± 0.4 kcal/mol
* CCC1(O)O/C1=C(/C)C=O, ΔE = 28.0 ± 0.4 kcal/mol
* CCC(=O)/C(O)=C(\C)C=O, ΔE = -3.0 ± 0.4 kcal/mol  ([1,3] hydrogen shift)
* CCC(=O)C(=O)/C(C)=C\O, ΔE = -0.9 ± 0.4 kcal/mol  ([1,3] hydrogen shift)
* C=CC=O.CCC(=O)C=O, ΔE = 29.2 ± 0.4 kcal/mol